Computed reactions, easiest found (gas phase, no zero-point energy; products apart; closed-shell steps only; machine-learned potential)

From C1NOC2=C(CO1)OC2
1. O=C1COC12COCN2; barrier 20.8 ± 2.1 kcal/mol   ΔE -61.7 ± 0.7 kcal/mol  ([1,3] shift of a group)
2. C=C1ONCOCC1=O; barrier 28.8 ± 0.6 kcal/mol   ΔE -33.4 ± 0.6 kcal/mol  (ring opening)
3. C=C1OCC1ONC=O; barrier 56.4 ± 0.6 kcal/mol   ΔE -22.8 ± 0.6 kcal/mol

---

From CC(F)(S)SCCBr
1. CC(=S)SCCBr.F; barrier 39.6 ± 0.6 kcal/mol   ΔE 1.4 ± 0.6 kcal/mol  (loss of hydrogen fluoride)
2. CC(F)=S.SCCBr; barrier 41.7 ± 0.6 kcal/mol   ΔE 14.2 ± 0.6 kcal/mol
3. C=C(S)SCCBr.F; barrier 62.0 ± 0.6 kcal/mol   ΔE 12.5 ± 0.6 kcal/mol  (loss of hydrogen fluoride)
4. Br.C=CSC(C)(F)S; barrier 63.4 ± 0.6 kcal/mol   ΔE 21.0 ± 0.6 kcal/mol  (loss of hydrogen bromide)
5. C=C(F)SCCBr.S; barrier 64.6 ± 0.6 kcal/mol   ΔE 22.2 ± 0.6 kcal/mol  (loss of hydrogen sulfide)
6. C=C(F)S.SCCBr; barrier 74.3 ± 2.1 kcal/mol   ΔE 26.7 ± 0.6 kcal/mol

---

From CC1(N=C=O)CCCC1
1. CC1=CCCC1.N#CO; barrier 52.4 ± 0.6 kcal/mol   ΔE 42.2 ± 0.6 kcal/mol
2. C=C1CCCC1.N#CO; barrier 55.7 ± 0.6 kcal/mol   ΔE 45.7 ± 0.6 kcal/mol
3. C=C1CCCC1.N=C=O; barrier 59.9 ± 0.6 kcal/mol   ΔE 21.1 ± 0.6 kcal/mol  (loss of isocyanic acid)
4. C=CCC/C(C)=N\C=O; barrier 75.3 ± 0.6 kcal/mol   ΔE 32.0 ± 0.6 kcal/mol
5. C[C@]12CCC[C@H]1N2C=O; barrier 81.6 ± 0.6 kcal/mol   ΔE 25.3 ± 0.6 kcal/mol
6. C[C@]12CC[C@H](C1)C(O)=N2; barrier 83.4 ± 0.6 kcal/mol   ΔE 6.3 ± 0.6 kcal/mol
7. CC1=NC(=O)CCCC1; barrier 86.0 ± 0.6 kcal/mol   ΔE 7.3 ± 0.6 kcal/mol  ([1,3] shift of a group)
8. O=CN1CC12CCCC2; barrier 89.3 ± 0.6 kcal/mol   ΔE 31.9 ± 0.6 kcal/mol

---

From CC(O)SC1NN1
1. CC=O.SC1NN1; barrier 44.8 ± 0.5 kcal/mol   ΔE 14.8 ± 0.5 kcal/mol  (loss of acetaldehyde)
2. C1=NN1.CC(O)S; barrier 68.6 ± 0.5 kcal/mol   ΔE 35.5 ± 0.5 kcal/mol
3. C=CSC1NN1.O; barrier 71.5 ± 0.5 kcal/mol   ΔE 17.1 ± 0.5 kcal/mol  (loss of water)

---

From CCC#CC[C@]1(CC)C[C@H]1O
1. CCC#CCC(C)(C=O)CC; barrier 69.0 ± 2.0 kcal/mol   ΔE -18.3 ± 0.4 kcal/mol
2. CCC#CCC(CC)CC=O; barrier 72.4 ± 0.5 kcal/mol   ΔE -16.3 ± 0.4 kcal/mol

---

From C[C@]1(N)N=C(F)C[C@H](S)S1
1. C[C@]1([NH3+])[N-]C(F)=C[C@H](S)S1; barrier 40.0 ± 0.7 kcal/mol   ΔE 38.1 ± 0.7 kcal/mol  ([1,5] hydrogen shift)
2. CC(=N)/N=C(/F)CC(S)S; barrier 41.6 ± 0.7 kcal/mol   ΔE 12.0 ± 0.7 kcal/mol
3. C=C(F)/N=C(\C)N.S=CS; barrier 43.3 ± 0.7 kcal/mol   ΔE 30.5 ± 0.7 kcal/mol  (retro-[4+2] cycloaddition)
4. CC(N)(S)/N=C(/F)CC=S; barrier 43.6 ± 0.7 kcal/mol   ΔE 23.8 ± 0.7 kcal/mol
5. C[C@]1(N)N[C@@]2(F)C[C@H](S2)S1; barrier 51.5 ± 0.7 kcal/mol   ΔE 11.1 ± 0.7 kcal/mol
6. C/C(N)=N/C(F)=C\C(S)S; barrier 58.9 ± 0.7 kcal/mol   ΔE 11.7 ± 0.7 kcal/mol